Calculated start, saddle point and product (gas phase, no zero-point energy; ±0.6 kcal/mol)

C#CC1C=CCC1.[Br-] → [CH-]=C=C/C=C\CCBr

Reactant (Å):
C -0.603 1.250 0.356
C 0.590 1.220 -0.242
C 1.167 -0.182 -0.280
C 0.251 -0.944 0.715
C -1.037 -0.110 0.818
C 1.146 -0.750 -1.634
C 1.126 -1.219 -2.746
H -1.232 2.113 0.521
H 1.098 2.061 -0.693
H 2.205 -0.200 0.060
H 0.748 -0.959 1.685
H 0.083 -1.973 0.405
H -1.827 -0.486 0.161
H -1.459 -0.069 1.820
H 1.089 -1.628 -3.724
Br -3.314 2.259 2.557

Transition state (Å), 59.3 kcal/mol above it:
C -0.912 1.486 0.074
C 0.359 1.334 0.498
C 0.847 0.011 0.806
C -0.802 -0.836 -0.807
C -1.698 0.228 -0.192
C 2.216 -0.298 0.764
C 3.408 -0.563 0.702
H -1.377 2.455 -0.065
H 1.022 2.193 0.579
H 0.232 -0.603 1.456
H -0.624 -1.770 -0.311
H -0.058 -0.520 -1.517
H -2.523 0.438 -0.871
H -2.148 -0.191 0.718
H 4.425 -0.833 0.569
Br -2.171 -1.819 -2.355

Product (Å), at +42.9 kcal/mol:
C -0.501 1.305 -0.346
C 0.637 0.988 0.362
C 0.952 -0.204 1.037
C -1.248 -0.575 -1.680
C -1.620 0.327 -0.524
C 2.125 -0.349 1.781
C 3.108 -0.450 2.517
H -0.578 2.271 -0.826
H 1.398 1.765 0.421
H 0.264 -1.041 1.024
H -0.319 -1.104 -1.494
H -1.206 -0.044 -2.624
H -2.571 0.820 -0.739
H -1.759 -0.283 0.374
H 4.114 -0.692 2.765
Br -2.598 -2.022 -2.002

Bond lengths, start to saddle to product (Å; atoms in order): C3–C4 1.55, 2.46, 3.52; C4–Br16 5.14, 2.29, 2.00